Easiest reactions found, calculated (gas phase, electronic energies; reactants and products apart; closed-shell steps only; machine-learned potential)

reactant: C=C(O)CC(NC)(OC)OO
product: C=C(O)C/C(=N\C)OC.OO
barrier: 44 ± 1 kcal/mol
reaction energy: +11 ± 1 kcal/mol

reactant: C=C(O)CC(NC)(OC)OO
product: C=C(O)/C=C(\NC)OC.OO
barrier: 47 ± 1 kcal/mol
reaction energy: +18 ± 1 kcal/mol

reactant: C=C(O)CC(NC)(OC)OO
product: C/N=C(/OC)OO.C=C(C)O
barrier: 53 ± 1 kcal/mol
reaction energy: +16 ± 1 kcal/mol

reactant: C=C(O)CC(NC)(OC)OO
product: C=C(O)C/C(=N/C)OO.CO
barrier: 59 ± 1 kcal/mol
reaction energy: +16 ± 1 kcal/mol

reactant: C=C(O)CC(NC)(OC)OO
product: C=C=O.CNC(C)(OC)OO
barrier: 95 ± 1 kcal/mol
reaction energy: +15 ± 1 kcal/mol


reactant: C1=C2CP12.O=c1[nH]ooc1=O
product: C=C=CP1ONC1=O.O=C=O
barrier: -4 ± 1 kcal/mol
reaction energy: -131 ± 1 kcal/mol


reactant: C=N/C(CC)=C(\Br)C1CC1
product: CCC1=NCC1(Br)C1CC1
barrier: 41 ± 1 kcal/mol
reaction energy: -3 ± 1 kcal/mol

reactant: C=N/C(CC)=C(\Br)C1CC1
product: C=C/C=C(/Br)C(CC)N=C
barrier: 59 ± 2 kcal/mol
reaction energy: -6 ± 1 kcal/mol

reactant: C=N/C(CC)=C(\Br)C1CC1
product: C=C.CN=C=C(Br)C1CC1
barrier: 64 ± 1 kcal/mol
reaction energy: +35 ± 1 kcal/mol


reactant: CC(O)N(C)OCCCS
product: C/N=C(\C)O.OCCCS
barrier: 60 ± 1 kcal/mol
reaction energy: -28 ± 1 kcal/mol

reactant: CC(O)N(C)OCCCS
product: C=NC(C)O.OCCCS
barrier: 61 ± 1 kcal/mol
reaction energy: -15 ± 1 kcal/mol

reactant: CC(O)N(C)OCCCS
product: C=CCS.CC(O)N(C)O
barrier: 68 ± 1 kcal/mol
reaction energy: +16 ± 1 kcal/mol

reactant: CC(O)N(C)OCCCS
product: C=CCON(C)C(C)O.S
barrier: 76 ± 1 kcal/mol
reaction energy: +23 ± 1 kcal/mol


reactant: BN(O)CC(=C)C#CO
product: C=C1CN2[OH+][BH-]2/C1=C/O
barrier: 37 ± 1 kcal/mol
reaction energy: -34 ± 1 kcal/mol

reactant: BN(O)CC(=C)C#CO
product: CC1=C=C(O)BN(O)C1
barrier: 58 ± 1 kcal/mol
reaction energy: -14 ± 1 kcal/mol

reactant: BN(O)CC(=C)C#CO
product: BN(O)CC(=C)C=C=O
barrier: 60 ± 1 kcal/mol
reaction energy: -32 ± 1 kcal/mol

reactant: BN(O)CC(=C)C#CO
product: BN(O)CC(C)=C=C=O
barrier: 62 ± 1 kcal/mol
reaction energy: -19 ± 1 kcal/mol

reactant: BN(O)CC(=C)C#CO
product: B/N=C\C(=C)C#CO.O
barrier: 69 ± 1 kcal/mol
reaction energy: -23 ± 1 kcal/mol

reactant: BN(O)CC(=C)C#CO
product: BN1CC(=C=CO)CO1
barrier: 70 ± 1 kcal/mol
reaction energy: -15 ± 1 kcal/mol


reactant: C=C=C(CS)CCS
product: C=S.CC#CCCS
barrier: 41 ± 1 kcal/mol
reaction energy: +25 ± 1 kcal/mol

reactant: C=C=C(CS)CCS
product: C=C1SCCC1CS
barrier: 49 ± 1 kcal/mol
reaction energy: -31 ± 1 kcal/mol

reactant: C=C=C(CS)CCS
product: SCC1=CCSCC1
barrier: 59 ± 1 kcal/mol
reaction energy: -32 ± 1 kcal/mol

reactant: C=C=C(CS)CCS
product: CC1=C(CS)CCS1
barrier: 61 ± 1 kcal/mol
reaction energy: -35 ± 1 kcal/mol